Loss of hydrogen chloride: 6 computed examples (electronic energies, gas phase; products apart; closed-shell steps only; from a machine-learned potential, ±0.6 kcal/mol)

barrier, reaction energy in kcal/mol
CNCCCC(N)(O)Cl | CNCCCC(N)=O.Cl | 9.1 | -4.8
CN1[C@@H]2CSC[C@]2(F)[C@]1(O)Cl | CN1C(=O)[C@@]2(F)CSC[C@@H]12.Cl | 9.6 | -7.8
C=C1[C@@H](C)C[C@@]1(C)Cl | C=C1C(C)=CC1C.Cl | 51.8 | +20.5
CCC1=C(C)[C@@H](O)[C@@H]1Cl | CCC1=C(C)C(O)=C1.Cl | 62.2 | +51.9
CC1(Cl)COCNN1 | CC1=COCNN1.Cl | 29.1 | +21.2
CNCCCC(N)(O)Cl | CNCC/C=C(/N)O.Cl | 77.7 | +19.1